Calculated reaction path (electronic energies, gas phase; machine-learned potential, ±3 kJ/mol)

C=C=C/N=C/CC(C)C → C=C=CN/C=C\C(C)C ([1,3] hydrogen shift)

Start (Å)
C -1.196 -3.128 -3.772
C -0.744 -2.083 -3.133
C -0.268 -1.027 -2.512
N -0.758 -0.626 -1.257
C -0.212 0.408 -0.744
C -0.617 0.912 0.601
C 0.397 0.564 1.700
C -0.137 1.017 3.052
C 1.764 1.180 1.431
H -2.024 -3.045 -4.462
H -0.760 -4.106 -3.619
H 0.528 -0.446 -2.975
H 0.588 0.939 -1.273
H -0.726 2.001 0.563
H -1.586 0.479 0.847
H 0.500 -0.525 1.713
H 0.554 0.753 3.851
H -0.267 2.101 3.066
H -1.102 0.560 3.270
H 2.455 0.946 2.240
H 2.203 0.814 0.503
H 1.686 2.267 1.363

Saddle point (Å), 299 kJ/mol above the start
C -1.489 -3.383 -2.801
C -0.895 -2.251 -2.542
C -0.274 -1.118 -2.307
N -0.677 -0.227 -1.288
C -0.104 0.939 -1.057
C -0.392 1.298 0.297
C 0.496 0.677 1.383
C -0.199 0.765 2.736
C 1.861 1.364 1.452
H -2.322 -3.424 -3.491
H -1.172 -4.306 -2.333
H 0.574 -0.824 -2.914
H 0.438 1.465 -1.841
H -0.555 2.359 0.494
H -1.160 -0.029 -0.126
H 0.658 -0.378 1.143
H 0.434 0.366 3.531
H -0.419 1.806 2.977
H -1.139 0.218 2.729
H 2.482 0.941 2.246
H 2.399 1.266 0.509
H 1.735 2.430 1.656

Product (Å), 16 kJ/mol from the start
C -1.098 -3.434 -2.941
C -0.928 -2.166 -2.666
C -0.805 -0.887 -2.399
N -0.587 -0.340 -1.135
C -0.101 0.948 -0.978
C 0.416 1.463 0.145
C 0.589 0.731 1.443
C -0.592 0.994 2.378
C 1.902 1.127 2.112
H -2.075 -3.897 -2.879
H -0.269 -4.064 -3.240
H -0.900 -0.159 -3.194
H -0.197 1.559 -1.867
H 0.702 2.507 0.120
H -0.437 -0.992 -0.385
H 0.631 -0.346 1.246
H -0.479 0.451 3.317
H -0.655 2.059 2.609
H -1.533 0.697 1.915
H 2.038 0.597 3.054
H 2.752 0.912 1.468
H 1.904 2.197 2.328

Bond lengths, start to saddle to product (Å; atoms in order): C6-H15 1.09, 1.59, 2.65; N4-H15 2.52, 1.27, 1.00


C=NC1=CC(=C=O)C1C → C=N/C(C=C=C=O)=C\C (ring opening)

Start (Å)
C 0.218 -2.075 -1.692
N -0.090 -0.875 -2.014
C 0.029 0.095 -1.043
C -0.100 1.442 -1.104
C 0.206 1.607 0.314
C 0.316 2.594 1.169
O 0.415 3.456 1.948
C 0.357 0.077 0.459
C -0.638 -0.598 1.382
H 0.573 -2.354 -0.701
H 0.130 -2.852 -2.441
H -0.320 2.145 -1.891
H 1.385 -0.217 0.678
H -1.651 -0.276 1.142
H -0.590 -1.682 1.283
H -0.433 -0.349 2.422

Saddle point (Å), 158 kJ/mol above the start
C -0.397 -1.934 -1.722
N -0.466 -0.668 -1.880
C 0.048 0.165 -0.889
C 0.226 1.529 -1.028
C 0.370 2.054 0.248
C 0.432 3.039 1.073
O 0.428 3.844 1.931
C 0.387 -0.159 0.474
C -0.392 -1.067 1.363
H 0.086 -2.413 -0.869
H -0.827 -2.572 -2.484
H 0.276 2.081 -1.957
H 1.380 0.111 0.812
H -1.367 -1.309 0.949
H 0.154 -1.992 1.564
H -0.533 -0.574 2.325

Product (Å), 21 kJ/mol from the start
C -0.211 -1.701 -1.694
N -0.743 -0.557 -1.549
C -0.242 0.281 -0.526
C 0.173 1.597 -1.023
C 0.902 2.512 -0.376
C 1.562 2.791 0.703
O 2.203 3.224 1.580
C -0.271 -0.028 0.785
C -0.777 -1.288 1.401
H 0.627 -2.044 -1.086
H -0.599 -2.363 -2.459
H -0.160 1.806 -2.036
H 0.056 0.753 1.462
H -1.303 -1.915 0.684
H 0.044 -1.871 1.822
H -1.454 -1.058 2.223

Bond lengths, start to saddle to product (Å; atoms in order): C5-C8 1.54, 2.22, 3.03


CN1C[C@@]2(C)C[C@@H]1[C@@H]2CBr → CN1[C]CC(C)(CCBr)C1

Start (Å)
C -2.690 0.487 -0.074
N -1.564 -0.102 -0.771
C -0.928 -1.236 -0.046
C 0.532 -0.770 -0.017
C 1.547 -1.712 0.566
C 0.646 -0.188 -1.453
C -0.406 0.793 -0.913
C 0.313 0.698 0.472
C 1.517 1.579 0.644
Br 2.406 1.237 2.356
H -3.494 -0.245 -0.012
H -3.055 1.342 -0.638
H -2.455 0.818 0.948
H -1.059 -2.175 -0.585
H -1.333 -1.347 0.965
H 1.321 -1.934 1.609
H 2.550 -1.291 0.526
H 1.548 -2.651 0.009
H 0.330 -0.822 -2.279
H 1.613 0.263 -1.657
H -0.648 1.738 -1.392
H -0.338 0.808 1.341
H 2.285 1.434 -0.107
H 1.243 2.629 0.684

Saddle point (Å), 250 kJ/mol above the start
C -2.822 0.404 -0.396
N -1.596 -0.175 -0.897
C -0.938 -1.188 -0.033
C 0.496 -0.642 0.013
C 1.493 -1.605 0.621
C 0.616 -0.213 -1.449
C -0.634 0.673 -1.369
C 0.402 0.778 0.623
C 1.624 1.602 0.750
Br 2.654 1.163 2.400
H -3.573 -0.373 -0.257
H -3.190 1.129 -1.115
H -2.658 0.908 0.565
H -0.969 -2.188 -0.468
H -1.425 -1.213 0.944
H 1.275 -1.788 1.673
H 2.507 -1.215 0.559
H 1.459 -2.559 0.090
H 0.491 -1.019 -2.172
H 1.518 0.349 -1.677
H -0.323 1.520 -0.528
H -0.270 0.885 1.473
H 2.337 1.463 -0.055
H 1.407 2.657 0.878

Product (Å), 50 kJ/mol from the start
C -3.105 0.045 -1.029
N -1.659 -0.039 -0.951
C -1.060 -0.767 0.183
C 0.415 -0.368 0.108
C 1.335 -1.519 0.488
C 0.526 0.035 -1.383
C -0.853 0.432 -1.867
C 0.617 0.871 0.995
C 2.024 1.446 1.025
Br 3.133 0.681 2.442
H -3.537 -0.955 -1.091
H -3.357 0.614 -1.917
H -3.498 0.538 -0.140
H -1.206 -1.841 0.037
H -1.545 -0.480 1.118
H 1.211 -1.807 1.532
H 2.382 -1.252 0.347
H 1.124 -2.387 -0.138
H 0.838 -0.813 -2.000
H 1.253 0.827 -1.567
H -0.046 1.657 0.618
H 0.300 0.654 2.017
H 2.571 1.271 0.105
H 2.018 2.509 1.240

Changing bonds at start, saddle and product (Å; atoms numbered as listed): C7-C8 1.56, 2.25, 3.25; C7-H21 1.09, 1.23, 2.89; C8-H21 2.34, 1.55, 1.09